Ring closure (ring of 4), calculated reaction energy and barrier (electronic energies, gas phase; closed-shell steps only; machine-learned potential, ±0.7 kcal/mol)

reaction energy, barrier in kcal/mol
- C=C(N)C(=C)OC([SiH3])CC → CCC([SiH3])OC1=C(N)CC1: +9, 44
- CC/C=N\C=C(\C)CF → CC[C@H]1N=C[C@]1(C)CF: +6, 43
- C=C(C#COC)C(O)=S → COC#CC1=C(O)SC1: +11, 37
- C=C1C(C)=C[C@H](C)S[C@@H]1C → CC1=C2C[C@H]1[C@H](C)S[C@@H]2C: +45, 69
- C=C(N)/C(=C/Br)CCC → CCCC1=C(N)CC1Br: +2, 36
- C/C=C\C(Cl)=C/C(C)=C=O → C/C=C\C1(Cl)C=C(C)C1=O: 0, 27